Calculated reactions (gas phase, no zero-point energy; products apart; ±3 kJ/mol)

reactant: CC(F)(Cl)/N=C1/N[CH2:1][O:2]1
product: CC(F)(Cl)/N=C(/[NH+]=[CH2:1])[O-:2]
bonds: broken C1–O2
barrier: 144 kJ/mol
reaction energy: -2 kJ/mol

reactant: CC(F)(Cl)/N=[C:1]1/[NH:2][CH2:3][O:4]1
product: CC(F)(Cl)N=[C:1]=[NH:2].[CH2:3]=[O:4]
bonds: broken C1–O4, N2–C3
barrier: 194 kJ/mol
reaction energy: 57 kJ/mol